Easiest reactions found, calculated (gas phase, no zero-point energy; products in contact; ±1.2 kJ/mol)

**N#CCC[OH2+]**
1. [NH+]#CCCO; barrier 60 kJ/mol, energy change -56 kJ/mol  ([1,5] hydrogen shift)

* * *

**NCC[OH2+]**
1. C1C[NH2+]1.O; barrier 15 kJ/mol, energy change -76 kJ/mol  (loss of water)
2. [H][H].[NH2+]=CCO; barrier 119 kJ/mol, energy change +9 kJ/mol  (loss of hydrogen)